Computed reactions, easiest found (gas phase, electronic energies; products apart; closed-shell steps only; from a machine-learned potential, ±0.6 kcal/mol)

{"reactant": "C[SiH2]C(S)(CN)N=O", "reactions_kcal_mol": [{"product": "C[SiH2]N(O)C(=S)CN", "barrier": 10.8, "reaction_energy": -33.9}, {"product": "C=N.C[SiH2]/C(S)=N/O", "barrier": 25.3, "reaction_energy": 5.3}, {"product": "C[SiH2]C(CN)SN=O", "barrier": 58.9, "reaction_energy": -2.0}]}


{"reactant": "NC1C=CNC(N)(N)C1", "reactions_kcal_mol": [{"product": "N=CCC(N)CC(=N)N", "barrier": 44.4, "reaction_energy": 5.9}, {"product": "N=C(N)CC(N)/C=C\\N", "barrier": 49.3, "reaction_energy": 5.7}, {"product": "N.N=C1CC(N)C=CN1", "barrier": 57.8, "reaction_energy": 6.7, "type": "loss of ammonia"}]}


{"reactant": "C=NC(N)(OCO)C(=C)C", "reactions_kcal_mol": [{"product": "C=C(C)/C(N)=N/C.O=CO", "barrier": 44.2, "reaction_energy": -17.5, "type": "loss of formic acid"}, {"product": "C=NC(N)(O)C(=C)C.C=O", "barrier": 50.0, "reaction_energy": 16.0, "type": "loss of formaldehyde"}, {"product": "C=C(C)/C(N)=N/CO.C=O", "barrier": 50.9, "reaction_energy": 6.0, "type": "loss of formaldehyde"}, {"product": "C=NC1(OCO)NC1(C)C", "barrier": 75.8, "reaction_energy": 10.7}]}


{"reactant": "CC[C@@]1(F)O[C@@H]1C", "reactions_kcal_mol": [{"product": "CCC(=O)C(C)F", "barrier": 56.3, "reaction_energy": -17.2}, {"product": "C=CC(O)(F)CC", "barrier": 57.8, "reaction_energy": -10.7}, {"product": "CCC(F)C(C)=O", "barrier": 61.8, "reaction_energy": -17.0}, {"product": "C/C=C1\\OC1C.F", "barrier": 63.1, "reaction_energy": 26.8, "type": "loss of hydrogen fluoride"}, {"product": "C/C=C(\\F)C(C)O", "barrier": 66.5, "reaction_energy": -4.0}, {"product": "C/C=C(/F)C(C)O", "barrier": 68.2, "reaction_energy": -2.3}]}


{"reactant": "CC(/C=C/CS)/N=C/N[SiH3]", "reactions_kcal_mol": [{"product": "C/C=C/CCS.N#CN[SiH3]", "barrier": 54.2, "reaction_energy": 13.8}, {"product": "C[C@@H](C[C@H]1CS1)/N=C/N[SiH3]", "barrier": 56.0, "reaction_energy": -3.6}, {"product": "CC1=N[C@@H](N[SiH3])[C@@H](CS)C1", "barrier": 68.6, "reaction_energy": -11.7}, {"product": "CC1=N[C@@H](N[SiH3])[C@H](CS)C1", "barrier": 84.2, "reaction_energy": -13.1}, {"product": "[CH]N([SiH2]N)C(C)/C=C/CS", "barrier": 97.0, "reaction_energy": 24.8}]}


{"reactant": "CCC(C=S)N(C)OC", "reactions_kcal_mol": [{"product": "CC/C(C=S)=N\\C.CO", "barrier": 57.0, "reaction_energy": -21.9, "type": "loss of methanol"}, {"product": "C=NC(C=S)CC.CO", "barrier": 60.5, "reaction_energy": -16.4, "type": "loss of methanol"}, {"product": "CC/C(=C\\S)N(C)OC", "barrier": 65.7, "reaction_energy": -2.0, "type": "[1,3] hydrogen shift"}, {"product": "C=O.CCC(C=S)NC", "barrier": 71.2, "reaction_energy": -18.6, "type": "loss of formaldehyde"}]}